Calculated relative energies of isomers, eV (electronic energies, gas phase; best shapes found)

isomer,energy
C[CH+]C=C(C)C,0.00
C[C+](C)C1CC1,0.35 ± 0.01
C=C([CH2+])C(C)C,1.28 ± 0.01

---

isomer,energy
CC(N)C(=S)CC(N)=O,0.00
CC(N)C(=S)C(=O)CN,0.92 ± 0.03
CC(N)/C(=C/C=O)SN,1.31 ± 0.03
C[C@H](N)[C@@]1(SN)CC1=O,2.09 ± 0.03
C[C@@H]1N[C@]2(O)C[C@]12SN,2.27 ± 0.03